Isomers, calculated energies in kJ/mol (electronic energies, gas phase; best shapes found; ±2 kJ/mol)

isomer,energy
C=C1CC1C(=O)F,0
O=C(F)[C@]12C[C@H]1C2,17
FC1=C2CC2CO1,179